Isomers by computed energy, eV (gas phase, no zero-point energy; best shapes found; from a machine-learned potential, ±0.02 eV)

CC1C=COP1 < C/C(P)=C/C=O < CC(=P)CC=O < CC(=P)/C=C\O < CC(=P)/C=C/O < CC(=P)C1CO1 < CC(P)=C=CO
0.00, 0.68, 0.77, 0.82, 0.86, 1.71, 1.74

---

C=C1CN[C@@H](O)C(=S)[C@H]1C < C=C1CCC(=S)C(O)NC1 < CC1=CCC(=S)C(O)NC1 < C=C1CN[C@@H](O)[C@@]2(S)C[C@@H]12
0.00, 0.07, 0.11, 0.40

---

CCC1=NCCN(C)C1O < C/C=C1/NCCN(C)C1O < CC[C@@]12NCCN(C)[C@@H]1O2 < CC/C(C=O)=N/CCNC < CCC1=N[CH-]C[NH+](C)C1O
0.00, 0.18, 0.53, 0.64, 2.15

---

CCP1CC(=S)CC1N < C=C1CP(CC)C(N)S1 < CCP1CC(S)=CC1N < CCP1(N)=CCC(=S)C1 < CCP(C=N)CC(C)=S < CCP1C[C@@]2(S)C[C@@H]1N2 < CCPCC(=S)CC=N
0.00, 0.02, 0.08, 0.59, 0.60, 0.70, 0.77

---

CC(=O)C1=CCCC1CC(=O)O < O=C/C=C1\CCCC1CC(=O)O < O=C1C[C@@H]2CCC=C2[C@H](CO)O1 < O=C1C[C@@H]2CC[C@H](O1)[C@H]2[C@@H]1CO1 < O=C(O)C[C@@H]1CCC=C1[C@@H]1CO1
0.00, 0.31, 0.69, 1.25, 1.38

---

C=C1CCBOC1 < C/C=C1\CBOC1 < C/C=C1/CBOC1 < C=CC1CBOC1 < C=C1COBC1C < BOCC(=C)C=C < BOCC1=CCC1
0.00, 0.01, 0.02, 0.11, 0.12, 1.16, 1.59